Calculated start, saddle point and product (gas phase, no zero-point energy; ±0.03 eV)

C[C@@H]1C[C@@]([SiH3])(CO)O[C@H]1C → C=C[C@H](C)C[C@@](O)([SiH3])CO

Start (Å)
C 2.009 0.113 1.434
C 0.586 0.582 1.168
C -0.404 -0.564 0.949
C -0.398 -0.803 -0.566
Si 0.774 -2.177 -1.177
C -1.802 -1.072 -1.107
O -2.707 -0.033 -0.790
O 0.036 0.450 -1.149
C 0.460 1.380 -0.136
C -0.535 2.521 -0.042
H 2.671 0.964 1.596
H 2.405 -0.457 0.594
H 2.051 -0.519 2.321
H 0.261 1.202 2.004
H -0.135 -1.454 1.519
H -1.408 -0.259 1.247
H 0.398 -2.567 -2.551
H 2.169 -1.707 -1.180
H 0.660 -3.364 -0.300
H -2.199 -1.985 -0.657
H -1.754 -1.216 -2.189
H -2.334 0.764 -1.176
H 1.431 1.766 -0.452
H -1.484 2.172 0.366
H -0.150 3.306 0.611
H -0.709 2.952 -1.028

Saddle point (Å), 2.88 eV above the start
C 1.979 -0.110 1.468
C 0.610 0.541 1.318
C -0.497 -0.430 0.879
C -0.397 -0.659 -0.644
Si 0.762 -2.057 -1.219
C -1.792 -0.971 -1.207
O -2.743 0.038 -0.925
O 0.073 0.550 -1.223
C 0.642 1.679 0.338
C -0.448 2.551 0.142
H 2.699 0.597 1.879
H 2.362 -0.451 0.508
H 1.926 -0.966 2.140
H 0.315 0.964 2.282
H -0.436 -1.363 1.443
H -1.466 0.022 1.091
H 0.324 -2.509 -2.556
H 2.156 -1.594 -1.315
H 0.700 -3.211 -0.290
H -2.176 -1.885 -0.751
H -1.714 -1.131 -2.285
H -2.465 0.830 -1.393
H 1.603 1.936 -0.092
H -1.283 2.482 0.828
H -0.254 3.521 -0.292
H -0.594 1.621 -0.816

Product (Å), 0.78 eV from the start
C 1.967 -0.080 1.302
C 0.601 0.591 1.302
C -0.526 -0.268 0.700
C -0.451 -0.698 -0.773
Si 0.768 -2.103 -1.190
C -1.852 -1.176 -1.190
O -2.808 -0.136 -1.126
O -0.109 0.394 -1.652
C 0.686 1.968 0.679
C -0.270 2.895 0.751
H 2.665 0.480 1.925
H 2.383 -0.123 0.298
H 1.910 -1.096 1.693
H 0.302 0.737 2.344
H -0.622 -1.175 1.303
H -1.461 0.285 0.822
H 0.381 -2.664 -2.500
H 2.162 -1.639 -1.270
H 0.659 -3.169 -0.170
H -2.197 -1.962 -0.517
H -1.808 -1.584 -2.204
H -2.519 0.529 -1.758
H 1.596 2.198 0.134
H -1.196 2.714 1.282
H -0.150 3.862 0.285
H -0.222 1.217 -1.164

Changing bonds at start, saddle and product (Å; atoms numbered as listed): O8-C9 1.44, 2.01, 2.92; C10-H26 1.09, 1.34, 2.55; O8-H26 2.61, 1.33, 0.96


O[C@@H]1SC[C@H]1C(=S)Br → O=CSC/C=C(/S)Br

Start (Å)
O 0.724 -1.119 1.758
C -0.073 -0.207 1.079
S -1.862 -0.620 0.826
C -1.310 -0.058 -0.828
C 0.165 -0.253 -0.433
C 1.186 0.681 -1.011
S 2.458 0.257 -1.888
Br 0.831 2.525 -0.596
H 0.723 -0.901 2.693
H 0.009 0.796 1.494
H -1.572 0.982 -0.997
H -1.650 -0.679 -1.650
H 0.474 -1.269 -0.673

Saddle point (Å), 1.42 eV above the start
O 0.950 -1.018 1.613
C -0.012 -0.282 1.245
S -1.709 -0.852 0.978
C -1.533 0.055 -0.613
C -0.074 -0.252 -0.791
C 1.030 0.570 -0.829
S 2.565 -0.056 -0.472
Br 0.755 2.453 -0.873
H 1.859 -0.714 0.875
H 0.040 0.797 1.422
H -1.737 1.114 -0.485
H -2.183 -0.370 -1.373
H 0.149 -1.305 -0.921

Product (Å), -0.24 eV from the start
O -0.815 -0.626 3.324
C -0.820 -0.282 2.174
S -1.797 -1.085 0.938
C -1.302 -0.106 -0.515
C 0.075 -0.436 -0.973
C 1.118 0.398 -1.031
S 2.632 -0.082 -1.774
Br 1.000 2.200 -0.448
H 3.434 0.474 -0.858
H -0.231 0.566 1.790
H -1.419 0.951 -0.295
H -2.033 -0.375 -1.278
H 0.258 -1.458 -1.281

Bond lengths, start to saddle to product (Å; atoms in order): O1-H9 0.96, 1.21, 6.06; C2-C5 1.53, 2.04, 3.28; S7-H9 5.03, 1.66, 1.34